[1,3] hydrogen shift: 15 computed examples (gas phase, no zero-point energy; closed-shell steps only)

(barrier; kJ/mol)
CCC(C)(N)OC(O)=S | CCC(C)(N)OC(=O)S | 120 ± 3
C=C1CNP(O)C1 | C=C1C[NH2+]P([O-])C1 | 133 ± 2
CC(=O)NC1=NCCO1 | C/C(O)=N\C1=NCCO1 | 180 ± 3
NC(=O)C1=NCCO1 | N=C(O)C1=NCCO1 | 206 ± 2
[SiH3]C1=NCCO1 | [SiH2]=C1NCCO1 | 237 ± 2
COC1C(=C=O)OC=C1C | COc1c(C)coc1C=O | 239 ± 2
C=CC(C)/C=C/NC | C=CC(C)C/C=N/C | 264 ± 2
S=C(CCl)C1CC1 | SC(CCl)=C1CC1 | 278 ± 2
C=C(F)C(C)=C=S | C=C(F)C(=C)C=S | 280 ± 2
NO[SiH2]C1(N)CC1 | NO[SiH2]C1([NH3+])[CH-]C1 | 283 ± 2
CCN(CC)C(C)/C=N/C | CCN(CC)/C(C)=C/NC | 295 ± 3
CC(=O)C1=NCCO1 | C=C(O)C1=NCCO1 | 298 ± 2
C[C@@H]1CC(=N)S[C@H]1C | C[C@@H]1C=C(N)S[C@H]1C | 300 ± 2
O=C(Br)C1C=CC1=S | O=C(Br)C1=C(S)C=C1 | 304 ± 2
FCOCC1=CN1 | FCOCC1=NC1 | 334 ± 9